Computed reactions, easiest found (gas phase, no zero-point energy; products apart; closed-shell steps only; from a machine-learned potential)

{"reactant": "CC(C)(F)B(N)O", "reactions_kcal_mol": [{"product": "C=C(C)B(N)O.F", "barrier": 54.6, "reaction_energy": 14.4, "error": 0.5, "type": "loss of hydrogen fluoride"}, {"product": "CC(C)(N)B=O.F", "barrier": 61.3, "reaction_energy": 38.1, "error": 0.5, "type": "loss of hydrogen fluoride"}, {"product": "CC(C)F.NB=O", "barrier": 79.4, "reaction_energy": 22.5, "error": 0.5}, {"product": "CC1(F)C[B-]1([NH3+])O", "barrier": 83.5, "reaction_energy": 51.3, "error": 0.5}, {"product": "CC(C)F.N=BO", "barrier": 94.3, "reaction_energy": 44.0, "error": 0.5}]}

---

{"reactant": "CC(O)CSCO", "reactions_kcal_mol": [{"product": "C=O.CC(O)CS", "barrier": 50.6, "reaction_energy": 20.1, "error": 0.5, "type": "loss of formaldehyde"}, {"product": "C/C=C/SCO.O", "barrier": 65.6, "reaction_energy": 16.3, "error": 0.5, "type": "loss of water"}, {"product": "C=CCSCO.O", "barrier": 72.9, "reaction_energy": 16.9, "error": 0.5, "type": "loss of water"}, {"product": "CCC=O.OCS", "barrier": 84.1, "reaction_energy": 16.3, "error": 0.5}, {"product": "CC=O.CSCO", "barrier": 90.4, "reaction_energy": 16.9, "error": 0.5, "type": "loss of acetaldehyde"}, {"product": "C.O=CCSCO", "barrier": 94.3, "reaction_energy": 14.1, "error": 0.5, "type": "loss of methane"}]}

---

{"reactant": "CNC(=O)C(C)S", "reactions_kcal_mol": [{"product": "C/N=C(/O)C(C)S", "barrier": 49.1, "reaction_energy": 15.4, "error": 0.5, "type": "[1,3] hydrogen shift"}, {"product": "CN/C(O)=C(/C)S", "barrier": 64.7, "reaction_energy": 23.4, "error": 0.5, "type": "[1,3] hydrogen shift"}, {"product": "C[NH2+]/C([O-])=C(/C)S", "barrier": 72.3, "reaction_energy": 36.6, "error": 0.5, "type": "[1,3] hydrogen shift"}, {"product": "C=CC(=O)NC.S", "barrier": 72.5, "reaction_energy": 22.0, "error": 2.1, "type": "loss of hydrogen sulfide"}, {"product": "CC=S.CNC=O", "barrier": 79.2, "reaction_energy": 27.5, "error": 0.5}, {"product": "CNC(=O)C(C)=S.[H][H]", "barrier": 79.4, "reaction_energy": 31.2, "error": 0.5, "type": "loss of hydrogen"}, {"product": "CCS.CN=C=O", "barrier": 86.3, "reaction_energy": 19.5, "error": 0.5}, {"product": "CNC(=O)CCS", "barrier": 92.6, "reaction_energy": 0.2, "error": 0.5}]}

---

{"reactant": "OCCCSSCF", "reactions_kcal_mol": [{"product": "C=CCSSCF.O", "barrier": 71.7, "reaction_energy": 12.8, "error": 0.6, "type": "loss of water"}, {"product": "FC=S.OCCCS", "barrier": 73.8, "reaction_energy": 23.9, "error": 0.6}, {"product": "C=O.CCSSCF", "barrier": 94.0, "reaction_energy": 18.4, "error": 0.6, "type": "loss of formaldehyde"}, {"product": "OCCSCSCF", "barrier": 94.6, "reaction_energy": 8.6, "error": 0.6}, {"product": "O=CCCSSCF.[H][H]", "barrier": 96.0, "reaction_energy": 26.1, "error": 0.6, "type": "loss of hydrogen"}]}